Calculated reactions, lowest barriers found (gas phase, no zero-point energy; products apart; closed-shell steps only; from a machine-learned potential)

{"reactant": "CSCOCC(C)(C)C", "reactions_kj_mol": [{"product": "C=S.COCC(C)(C)C", "reaction_energy": 123, "barrier": 282, "error": 3}, {"product": "CS.[CH2-]/[O+]=C/C(C)(C)C", "reaction_energy": 318, "barrier": 325, "error": 3, "type": "loss of methanethiol"}, {"product": "CC(C)(C)C.CSC=O", "reaction_energy": -14, "barrier": 372, "error": 3}]}

---

{"reactant": "COCS", "reactions_kj_mol": [{"product": "C=S.CO", "reaction_energy": 84, "barrier": 171, "error": 1, "type": "loss of methanol"}, {"product": "C=O.CS", "reaction_energy": 41, "barrier": 324, "error": 1, "type": "loss of formaldehyde"}, {"product": "C.O=CS", "reaction_energy": -26, "barrier": 374, "error": 9, "type": "loss of methane"}]}

---

{"reactant": "COCCOCC(N)=O", "reactions_kj_mol": [{"product": "COCCOCC(=N)O", "reaction_energy": 54, "barrier": 200, "error": 3, "type": "[1,3] hydrogen shift"}, {"product": "C=C(N)O.COCC=O", "reaction_energy": 124, "barrier": 302, "error": 3}, {"product": "COCCO/C=C(\\[NH3+])[O-]", "reaction_energy": 181, "barrier": 346, "error": 3, "type": "[1,3] hydrogen shift"}, {"product": "C.NC(=O)COCC=O", "reaction_energy": 6, "barrier": 372, "error": 9, "type": "loss of methane"}, {"product": "COCCOC.N=C=O", "reaction_energy": 83, "barrier": 436, "error": 3, "type": "loss of isocyanic acid"}]}

---

{"reactant": "COCC(C)C", "reactions_kj_mol": [{"product": "C=C(C)C.CO", "reaction_energy": 61, "barrier": 309, "error": 1, "type": "loss of methanol"}, {"product": "C=CC.COC", "reaction_energy": 114, "barrier": 371, "error": 8, "type": "loss of propene"}, {"product": "C=O.CC(C)C", "reaction_energy": 37, "barrier": 373, "error": 8, "type": "loss of formaldehyde"}, {"product": "C=[O+][CH2-].CCC", "reaction_energy": 312, "barrier": 412, "error": 1}, {"product": "CCC(C)OC", "reaction_energy": -5, "barrier": 437, "error": 1}, {"product": "COC=C(C)C.[H][H]", "reaction_energy": 136, "barrier": 471, "error": 1, "type": "loss of hydrogen"}, {"product": "CCC(C)CO", "reaction_energy": -36, "barrier": 475, "error": 8}]}